Computed reactions and their energies (gas phase, no zero-point energy; products apart, ions in contact; closed-shell steps only; machine-learned potential, ±2 kJ/mol)

reaction, reaction energy (kJ/mol)
CC(C)(C[SiH3])OCO >> C=O.CC(C)(O)C[SiH3]  +63
CC(C)(C[SiH3])OCO >> CC(C)(C)OCO[SiH3]  -98
CC/C(N)=C(/Cl)NP >> CCC(N)=C=[NH+]P.[Cl-]  +134
CC/C(N)=C(/Cl)NP >> CC/C(N)=C\[NH+]=P.[Cl-]  +60
C/C=C(/C)C(C)(S)NC >> C/C=C(/C)C(C)([S-])[NH2+]C  +66
C/C=C(/C)C(C)(S)NC >> C.C/C=C(/C)C(=S)NC  -31
C=C[C@](C)(F)[C@H](Br)N(C)O >> C=C[C@](C)(F)[C@H](Br)N=C.O  -79
C=C(/N=C(/C)N)C(C)C >> CC(=N)/N=C(\C)C(C)C  +2
C=C(/N=C(/C)N)C(C)C >> C=C([NH3+])[N-]C(=C)C(C)C  +213
COC(C)(O)OCF >> COC(C)=O.OCF  +1
COC(C)(O)OCF >> CC(=O)OCF.CO  +9
COC(C)(O)OCF >> C=C(OC)OCF.O  +114
COC(C)(O)OCF >> C=C(O)OCF.CO  +122
COC(C)(O)OCF >> C.COC(=O)OCF  -24
C[C@]12CC[C@H]1[C@@H]2S >> C[C@@H]1CC[C@H]1C=S  -40
C[C@]12CC[C@H]1[C@@H]2S >> CC1(C=S)CCC1  -40
C[C@]12CC[C@H]1[C@@H]2S >> C=C1CCCC1S  -112
C[C@]12CC[C@H]1[C@@H]2S >> C=CC(S)C(=C)C  -43
C=C=C(C#CBr)C=N >> C#N.C=C=C=C=CBr  +45
C=C=C(C#CBr)C=N >> C=CC1(C#CBr)C=N1  +59
C=C=C(C#CBr)C=N >> C#CC(=C=CBr)C=N  -4